Substitution at carbon, calculated reaction energy (electronic energies, gas phase; relative to separate molecules; products apart, ions in contact; closed-shell steps only)

(reaction energy; kcal/mol)
CN(C)C.CSCN=C=N | C[N+](C)(C)CN=C=N.C[S-] | +27 ± 1
C=[N+](C)[O-].N#CCN=C=N | C=[N+](C)OCC#N.N#C[NH-] | +31 ± 1
C=[N+]=[N-].O=C1C=C(Cl)C(=O)N1 | N#N.[CH2-][Cl+]C1=CC(=O)NC1=O | +24 ± 1
CS.N=C=NC[N+](=O)[O-] | CO[N+](=O)CN=C=N.[SH-] | +48 ± 2
CN=[N+]=[N-].N=C=NCCCl | CN=[N+]=NCCN=C=N.[Cl-] | +31 ± 1